Calculated reactions and barriers (electronic energies, gas phase; products apart; ±2 kJ/mol)

FC(=[CH2:1])[O:2][CH:3](Br)[CH3:4] → Br[CH:3]=[CH2:4].FC([CH3:1])=[O:2] (fragmentation): broken O2–C3, C4–H5; formed C1–H5; activation energy 179 kJ/mol   energy change -21 kJ/mol

C=C(F)O[CH:1]([CH3:2])[Br:3] → C=C(F)O[CH:1]=[CH2:2].[BrH:3] (loss of hydrogen bromide): broken C1–Br3, C2–H4; formed Br3–H4; activation energy 188 kJ/mol   energy change 97 kJ/mol

C=[C:1](F)[O:2][CH:3](C)[Br:4] → C=[C:1](F)[Br:4].C[CH:3]=[O:2] (loss of acetaldehyde): broken C1–O2, C3–Br4; formed C1–Br4; activation energy 273 kJ/mol   energy change 70 kJ/mol

C=C(F)O[CH:1]([CH3:2])[Br:3] → C=C(F)O[CH2:1][CH2:2][Br:3] (rearrangement): broken C1–Br3, C2–H4; formed C1–H4, C2–Br3; activation energy 302 kJ/mol   energy change 11 kJ/mol

CC(Br)O[C:2](=[CH2:1])[F:3] → CC(Br)O[C:2]#[CH:1].[FH:3] (loss of hydrogen fluoride): broken C1–H4, C2–F3; formed F3–H4; activation energy 319 kJ/mol   energy change 168 kJ/mol